Lowest calculated barriers found (gas phase, no zero-point energy; products apart; ±3 kJ/mol)

product, barrier, reaction energy (kJ/mol)

C#C[C@H](C)[C@H](C)C(=O)F
C=C=CC.C=CC(=O)F	230	+100
C#CC(C)/C(C)=C(/O)F	343	+98  ([1,3] hydrogen shift)
C[C@H]1C(F)=CC(=O)[C@H]1C	356	-95
C[C@H]1C#C[C@](O)(F)[C@H]1C	362	+270
CC1=C=CO[C@@H](F)[C@H]1C	378	+155
C#C[C@H](C)[C@H](C)F.[C-]#[O+]	382	+73  (loss of carbon monoxide)
CC1=C=C[C@@](O)(F)[C@H]1C	398	+191
O=[N+]([O-])C1C=CC(=[O+]CCCl)C=C1
O=[N+]1O[C@H]2C=C[C@@H]1C=C2OCCCl	153	+92
ClC#CCSC1=CC1
C=C=C(Cl)C1CC1=S	102	-101  ([3,3] sigmatropic shift)